Easiest reactions found, calculated (gas phase, electronic energies; products apart; closed-shell steps only)

From CN1CC1(C)OP

| product | reaction energy (eV) | barrier (eV) | kind |
|---|---|---|---|
| C=C1CN1C.OP | 1.20 ± 0.02 | 2.52 ± 0.02 |  |
| CNC/C(C)=[O+]/[PH-] | 0.74 ± 0.02 | 2.64 ± 0.02 |  |
| C=NC(C)(C)OP | -0.78 ± 0.02 | 2.76 ± 0.09 |  |
| CC(=O)N(C)CP | -1.27 ± 0.02 | 2.78 ± 0.02 |  |
| C=C(CNC)OP | -0.35 ± 0.02 | 2.79 ± 0.02 |  |
| C=NCC(C)(O)P | -0.36 ± 0.02 | 3.48 ± 0.02 |  |

From COC(C)(N)C1=CC1

| product | reaction energy (eV) | barrier (eV) | kind |
|---|---|---|---|
| C=O.CC(N)=C1CC1 | -0.19 ± 0.02 | 1.61 ± 0.03 | loss of formaldehyde |
| CC(=N)C1=CC1.CO | 0.55 ± 0.02 | 2.29 ± 0.02 | loss of methanol |
| C=C(N)C1=CC1.CO | 0.63 ± 0.02 | 2.45 ± 0.02 | loss of methanol |
| C1=CC1.COC(C)=N | 0.46 ± 0.02 | 3.33 ± 0.02 |  |

From O=NC1(CBr)OCCC1=O

| product | reaction energy (eV) | barrier (eV) | kind |
|---|---|---|---|
| N=O.O=C1CCO/C1=C\Br | 1.10 ± 0.03 | 1.86 ± 0.03 |  |
| O=C=CCO/C(CBr)=N\O | 0.13 ± 0.03 | 2.23 ± 0.03 |  |
| O=NC1(Br)CC(=O)CCO1 | -0.13 ± 0.03 | 3.12 ± 0.03 |  |
| O=N/C(=C/Br)C(=O)CCO | 0.62 ± 0.03 | 3.26 ± 0.03 |  |
| O=N[C@@H](Br)[C@H]1OCCC1=O | 0.15 ± 0.03 | 3.36 ± 0.09 |  |
| O=CCCO/C(=C\Br)N=O | 0.95 ± 0.03 | 3.38 ± 0.09 |  |
| O=NC1(CBr)OCC=C1O | 0.47 ± 0.03 | 3.49 ± 0.03 | [1,3] hydrogen shift |

From O[C@@]12[SiH2]CO[C@@H]1[SiH2]2

| product | reaction energy (eV) | barrier (eV) | kind |
|---|---|---|---|
| OC1([SiH2-])C=[O+]C[SiH2]1 | 0.41 ± 0.02 | 1.73 ± 0.09 | ring opening |
| O[SiH2]C1=COC[SiH2]1 | -3.22 ± 0.02 | 1.97 ± 0.09 |  |
| OC[SiH2]C(=[OH+])C=[SiH-] | 0.04 ± 0.02 | 2.32 ± 0.02 |  |
| O.[SiH2-]C1=[SiH]C[O+]=C1 | 1.11 ± 0.09 | 2.81 ± 0.02 | loss of water |
| C1OC2=C([SiH2]1)[SiH2]2.O | 0.05 ± 0.02 | 2.97 ± 0.02 | loss of water |
| O=C1[SiH2]COC[SiH2]1 | -0.81 ± 0.02 | 3.18 ± 0.02 |  |

From C=C=C(C=O)[SiH2]C

| product | reaction energy (eV) | barrier (eV) | kind |
|---|---|---|---|
| C=C1OC=C1[SiH2]C | 0.70 ± 0.02 | 1.83 ± 0.02 | ring closure (ring of 4) |
| C#C/C(=C\O)[SiH2]C | 0.30 ± 0.02 | 1.90 ± 0.02 | [1,5] hydrogen shift |
| CC#C[SiH2]C.[C-]#[O+] | -0.13 ± 0.02 | 1.96 ± 0.02 | loss of carbon monoxide |
| C=C/C(C=O)=[SiH]/C | 0.28 ± 0.02 | 2.31 ± 0.03 | [1,3] hydrogen shift |
| C=C1/C(=C/O)[SiH]1C | 0.85 ± 0.02 | 2.55 ± 0.02 |  |
| C=[SiH2].CC#CC=O | 2.61 ± 0.02 | 2.85 ± 0.02 |  |

From O=C(Cl)SC1C=C1O

| product | reaction energy (eV) | barrier (eV) | kind |
|---|---|---|---|
| O=C(S)Cl.O=C1C=C1 | 0.63 ± 0.02 | 1.35 ± 0.03 |  |
| OC1(OC(=S)Cl)C=C1 | 0.67 ± 0.02 | 1.37 ± 0.03 | [3,3] sigmatropic shift |
| OC1=CC1OC(=S)Cl | 0.81 ± 0.02 | 1.39 ± 0.02 | [3,3] sigmatropic shift |
| O=C=CCSC(=O)Cl | -1.52 ± 0.02 | 1.66 ± 0.02 |  |